Computed reactions, easiest found (gas phase, electronic energies; reactants and products apart; closed-shell steps only)

Reactions of CN[C@]1(C)CCC[C@@H](N)C1

| product | barrier (eV) | reaction energy (eV) |
|---|---|---|
| CNC1(C)CC=CCC1.N | 3.38 ± 0.03 | 0.63 ± 0.03 |
| C.CNC1=CCCC(N)C1 | 3.97 ± 0.09 | 0.63 ± 0.03 |
| CNC(C)(C)CCCC=N | 4.53 ± 0.03 | 0.74 ± 0.03 |
| CCCC(C)(CC=N)NC | 4.59 ± 0.03 | 0.75 ± 0.03 |
| C/N=C(\C)CCCC(C)N | 4.73 ± 0.03 | 0.59 ± 0.03 |
| C=C(CC(N)CCC)NC | 5.09 ± 0.03 | 0.70 ± 0.03 |


Reactions of C=C(O)CN.C=C=NSC

| product | barrier (eV) | reaction energy (eV) |
|---|---|---|
| CS/N=C(\C)CC(=O)CN | 1.08 ± 0.03 | -1.98 ± 0.03 |